Easiest calculated reactions found for CSC(=O)COC(F)(F)F, by partner (gas phase, no zero-point energy; relative to the pair in contact; products in contact; ±0.04 eV)

| partner | products | barrier (eV) | reaction energy (eV) |
|---|---|---|---|
| methanethiolate | CSC([O-])(COC(F)(F)F)SC | 0.05 | -0.33 |
| acetylium | CC(=O)F.CSC(=O)C[O+]=C(F)F | 0.98 | 0.63 |
| nitronium | CS(=O)C(=O)COC(F)(F)F.N#[O+] | 0.38 | -0.95 |
| bromide | CSC(=O)CBr.[O-]C(F)(F)F | 0.67 | 0.07 |
| borohydride | B.CSC(C)=O.[O-]C(F)(F)F | 0.77 | -0.78 |